Calculated reactions, lowest barriers found (electronic energies, gas phase; reactants and products apart; closed-shell steps only; machine-learned potential)

{
  "reactant": "CC(S)(CCSCN)NN=O",
  "reactions_kcal_mol": [
    {
      "product": "CC(S)(CCSCN)/N=N/O",
      "barrier": 33,
      "reaction_energy": 0,
      "error": 1,
      "type": "[1,3] hydrogen shift"
    },
    {
      "product": "CC([S-])(CCSCN)/[NH+]=N/O",
      "barrier": 44,
      "reaction_energy": 27,
      "error": 1,
      "type": "[1,5] hydrogen shift"
    },
    {
      "product": "C=C(CCSCN)NN=O.S",
      "barrier": 53,
      "reaction_energy": 19,
      "error": 2,
      "type": "loss of hydrogen sulfide"
    },
    {
      "product": "C/C(CCSCN)=N\\N=O.S",
      "barrier": 55,
      "reaction_energy": 21,
      "error": 1,
      "type": "loss of hydrogen sulfide"
    },
    {
      "product": "C=C(S)CCSCN.N=NO",
      "barrier": 59,
      "reaction_energy": 20,
      "error": 1
    },
    {
      "product": "C.NCSCCC(=S)NN=O",
      "barrier": 83,
      "reaction_energy": 9,
      "error": 2,
      "type": "loss of methane"
    }
  ]
}

{
  "reactant": "C=C(SCN)SCO",
  "reactions_kcal_mol": [
    {
      "product": "C=O.CC(=S)SCN",
      "barrier": 32,
      "reaction_energy": 10,
      "error": 1,
      "type": "loss of formaldehyde"
    },
    {
      "product": "C=N.CC(=S)SCO",
      "barrier": 34,
      "reaction_energy": 15,
      "error": 1
    },
    {
      "product": "C=C(S)SCN.C=O",
      "barrier": 54,
      "reaction_energy": 21,
      "error": 1,
      "type": "loss of formaldehyde"
    },
    {
      "product": "NCSC1COCS1",
      "barrier": 70,
      "reaction_energy": -5,
      "error": 1
    }
  ]
}

{
  "reactant": "C#CCNF.CC(F)/N=C/Cl",
  "reactions_kcal_mol": [
    {
      "product": "CC(F)N(C=C=CNF)CCl",
      "barrier": 40,
      "reaction_energy": -18,
      "error": 1,
      "type": "addition"
    },
    {
      "product": "C/C=N/C(Cl)/C(=C\\F)CNF",
      "barrier": 61,
      "reaction_energy": -34,
      "error": 1
    }
  ]
}

{
  "reactant": "CC(=O)[Si](O)(Cl)/C=C\\Cl",
  "reactions_kcal_mol": [
    {
      "product": "C=CCl.CC(=O)[Si](=O)Cl",
      "barrier": 65,
      "reaction_energy": 48,
      "error": 1
    },
    {
      "product": "CC(=O)[Si@]1(Cl)O[C@H]1CCl",
      "barrier": 79,
      "reaction_energy": 37,
      "error": 1
    }
  ]
}

{
  "reactant": "CON1S[C@]2(C[C@@H]1F)C[C@@H]2S",
  "reactions_kcal_mol": [
    {
      "product": "CON1C=C[C@]2(C[C@@H]2S)S1.F",
      "barrier": 56,
      "reaction_energy": 15,
      "error": 1,
      "type": "loss of hydrogen fluoride"
    },
    {
      "product": "CON1C(F)C[C-]2CCS[S+]21",
      "barrier": 58,
      "reaction_energy": 16,
      "error": 1
    },
    {
      "product": "CON1S[C@](C)(C=S)C[C@@H]1F",
      "barrier": 61,
      "reaction_energy": -10,
      "error": 1
    },
    {
      "product": "CON1SC2(C=C2)CC1F.S",
      "barrier": 92,
      "reaction_energy": 44,
      "error": 1,
      "type": "loss of hydrogen sulfide"
    }
  ]
}

{
  "reactant": "C=C(O)PCO.CONC#CN",
  "reactions_kcal_mol": [
    {
      "product": "CONC(=C=N)C(C)(O)PCO",
      "barrier": 24,
      "reaction_energy": -38,
      "error": 1,
      "type": "addition"
    }
  ]
}

{
  "reactant": "O=C(Cl)CC12N=S1O2",
  "reactions_kcal_mol": [
    {
      "product": "O=C(Cl)CC(=O)N=S",
      "barrier": 27,
      "reaction_energy": 0,
      "error": 2
    },
    {
      "product": "O=C(Cl)CC#[N+]S[O-]",
      "barrier": 44,
      "reaction_energy": 22,
      "error": 1
    },
    {
      "product": "Cl.O=C=CC12N=S1O2",
      "barrier": 50,
      "reaction_energy": 23,
      "error": 1,
      "type": "loss of hydrogen chloride"
    },
    {
      "product": "[O-]/C(Cl)=C\\C12N[S+]1O2",
      "barrier": 65,
      "reaction_energy": 9,
      "error": 1,
      "type": "[1,3] hydrogen shift"
    }
  ]
}

{
  "reactant": "N=CC#CC1CON1",
  "reactions_kcal_mol": [
    {
      "product": "C=O.N=CC#CC=N",
      "barrier": 38,
      "reaction_energy": -29,
      "error": 2,
      "type": "retro-[2+2] cycloaddition"
    },
    {
      "product": "NC=C=C=C1CON1",
      "barrier": 77,
      "reaction_energy": 7,
      "error": 1,
      "type": "[1,5] hydrogen shift"
    },
    {
      "product": "N=CC#CC(=N)CO",
      "barrier": 79,
      "reaction_energy": -55,
      "error": 1
    }
  ]
}

{
  "reactant": "C=NOC1CCO1",
  "reactions_kcal_mol": [
    {
      "product": "C=CON=C.C=O",
      "barrier": 60,
      "reaction_energy": 16,
      "error": 1,
      "type": "retro-[2+2] cycloaddition"
    },
    {
      "product": "C1=COC1.CN=O",
      "barrier": 67,
      "reaction_energy": 42,
      "error": 1
    }
  ]
}

{
  "reactant": "C=C(CNCCC)OC",
  "reactions_kcal_mol": [
    {
      "product": "CCCN1CC1(C)OC",
      "barrier": 71,
      "reaction_energy": 10,
      "error": 1
    },
    {
      "product": "C=NCC(=C)OC.CC",
      "barrier": 105,
      "reaction_energy": 19,
      "error": 1,
      "type": "loss of ethane"
    }
  ]
}

{
  "reactant": "CBC#CF.CBCCCC",
  "reactions_kcal_mol": [
    {
      "product": "C.CBCCC(C)BC#CF",
      "barrier": 36,
      "reaction_energy": 1,
      "error": 1
    },
    {
      "product": "C/B=C/C(F)CCCCBC",
      "barrier": 50,
      "reaction_energy": -31,
      "error": 1
    }
  ]
}

{
  "reactant": "C/C(N)=C(S)\\N=C(\\S)C=O",
  "reactions_kcal_mol": [
    {
      "product": "C[C@]1(N)C(=S)N=C(S)[C@H]1O",
      "barrier": 26,
      "reaction_energy": -18,
      "error": 1
    },
    {
      "product": "CC(N)=C=N[C]S.S.[C-]#[O+]",
      "barrier": 79,
      "reaction_energy": 60,
      "error": 1
    }
  ]
}